[R]C#N with cyanide (addition): computed barriers against R (gas phase, no zero-point energy; relative to the pair in contact; lowest routes found; machine-learned potential)

R = chloromethyl: N#CCCl.[C-]#N → N#C/N=[C-]\CCl

| R | barrier (kJ/mol) | reaction energy (kJ/mol) |
|---|---|---|
| oxiranyl | 187 ± 2 | 137 ± 2 |
| chloromethyl | 178 ± 2 | 126 ± 2 |
| 2-thienyl | 185 ± 3 | 131 ± 3 |
| formyl | 145 ± 2 | 63 ± 2 |
| carbamoyl | 202 ± 2 | 127 ± 2 |
| 4-(trifluoromethyl)phenyl | 150 ± 4 | 92 ± 4 |
| methylsulfonyl | 103 ± 2 | 22 ± 2 |
| ethynyl | 208 ± 2 | 138 ± 2 |